Computed reactions and their energies (electronic energies, gas phase; products apart; closed-shell steps only; from a machine-learned potential, ±0.5 kcal/mol)

C=C[C@@](Br)(ON)[C@H](O)Cl
  C=CC(Br)(C=O)ON.Cl   ΔE +11.1 kcal/mol  (loss of hydrogen chloride)
  Br.C=C=C(ON)C(O)Cl   ΔE +32.8 kcal/mol  (loss of hydrogen bromide)
  C/C=C(\Br)C(O)Cl.N=O   ΔE +22.7 kcal/mol
  C/C=C(/Br)ON.O=CCl   ΔE +11.3 kcal/mol

OC1NCC1(F)F
  NCC(F)(F)C=O   ΔE -8.8 kcal/mol
  FC1(F)C=NC1.O   ΔE +18.8 kcal/mol  (loss of water)
  C=C(F)F.N=CO   ΔE +8.9 kcal/mol  (retro-[2+2] cycloaddition)
  F.O=CC1(F)CN1   ΔE +16.9 kcal/mol  (loss of hydrogen fluoride)
  F.OC1NC=C1F   ΔE +31.0 kcal/mol  (loss of hydrogen fluoride)
  F.OC1=C(F)CN1   ΔE +30.5 kcal/mol  (loss of hydrogen fluoride)
  O[C@@H]1N[C@@]1(F)CF   ΔE +12.0 kcal/mol

C/C=C\C/C([SiH3])=C(\N)NO
  C/C=C\C/C([SiH3])=C(\[NH3+])[N-]O   ΔE +34.7 kcal/mol  ([1,3] hydrogen shift)